Lowest calculated barriers found (gas phase, no zero-point energy; products apart; closed-shell steps only; from a machine-learned potential, ±0.6 kcal/mol)

Reactions of CC(N)C1=NCNC1
1. C=N[C@@H](C=N)[C@H](C)N; activation energy 62.7 kcal/mol   reaction energy 15.5 kcal/mol
2. C=CC1=NCNC1.N; activation energy 67.3 kcal/mol   reaction energy 14.5 kcal/mol  (loss of ammonia)
3. CC(N)C1=NC[NH2+][CH-]1; activation energy 70.8 kcal/mol   reaction energy 39.6 kcal/mol  ([1,2] hydrogen shift)
4. C/C(N)=C1/CNCN1; activation energy 78.3 kcal/mol   reaction energy 7.0 kcal/mol  ([1,3] hydrogen shift)
5. C=NCC(=N)C(C)N; activation energy 90.9 kcal/mol   reaction energy 13.4 kcal/mol

---

Reactions of C/C(=C\SCO)C[SiH2]F
1. C=O.CC(C=S)C[SiH2]F; activation energy 41.4 kcal/mol   reaction energy 21.9 kcal/mol  (loss of formaldehyde)
2. CC(C=S)(CO)C[SiH2]F; activation energy 53.3 kcal/mol   reaction energy 0.6 kcal/mol  ([1,3] shift of a group)
3. C/C(=C\S)C[SiH2]F.C=O; activation energy 53.5 kcal/mol   reaction energy 19.6 kcal/mol  (loss of formaldehyde)
4. CC1(C[SiH2]F)CSCO1; activation energy 61.8 kcal/mol   reaction energy -11.2 kcal/mol

---

Reactions of C=C(OC)OC#N
1. C#COC.N=C=O; activation energy 44.5 kcal/mol   reaction energy 16.0 kcal/mol  (loss of isocyanic acid)
2. COC(=O)CC#N; activation energy 48.6 kcal/mol   reaction energy -45.4 kcal/mol  ([1,3] shift of a group)
3. [C-]#[N+]CC(=O)OC; activation energy 56.6 kcal/mol   reaction energy -21.8 kcal/mol  ([2,3] sigmatropic shift)
4. C=C=O.COC#N; activation energy 60.3 kcal/mol   reaction energy 6.7 kcal/mol  (loss of ketene)
5. C=C=O.CN=C=O; activation energy 70.0 kcal/mol   reaction energy -19.9 kcal/mol  (loss of ketene)
6. CCC(=O)OC#N; activation energy 70.8 kcal/mol   reaction energy -34.8 kcal/mol  ([1,3] shift of a group)

---

Reactions of N#CCCC(N)(C#N)CO
1. C=O.N#CCCC(N)=C=N; activation energy 53.6 kcal/mol   reaction energy 46.9 kcal/mol  (loss of formaldehyde)
2. C=CC#N.N=C=C(N)CO; activation energy 67.0 kcal/mol   reaction energy 54.0 kcal/mol
3. N#CCCC1(N)COC1=N; activation energy 77.9 kcal/mol   reaction energy 10.6 kcal/mol
4. N#CC(N)(CO)CC=C=N; activation energy 89.5 kcal/mol   reaction energy 23.9 kcal/mol